Calculated start, saddle point and product (electronic energies, gas phase; from a machine-learned potential, ±0.03 eV)

CN(C)CC(=O)C(=O)O → CN(C)CC1(O)OC1=O

Start (Å)
C 0.187 -0.450 0.373
C -0.188 -1.133 -0.909
O -0.201 -0.635 -2.011
C -0.592 -2.613 -0.782
O -0.613 -3.197 0.265
O -0.902 -3.160 -1.954
N 0.617 0.913 0.202
C -0.501 1.786 -0.127
C 1.278 1.381 1.408
H 0.990 -1.046 0.812
H -0.668 -0.566 1.063
H -0.790 -2.460 -2.618
H -0.130 2.798 -0.281
H -0.975 1.454 -1.045
H -1.251 1.810 0.679
H 2.127 0.740 1.635
H 0.606 1.393 2.280
H 1.644 2.393 1.247

Saddle point (Å), 1.58 eV above the start
C 0.169 -0.527 0.476
C -0.099 -1.333 -0.751
O 0.520 -0.993 -1.828
C -0.863 -2.617 -0.763
O -0.170 -3.270 0.055
O -1.772 -2.849 -1.542
N 0.547 0.833 0.180
C -0.597 1.610 -0.268
C 1.156 1.450 1.348
H 0.985 -1.032 0.995
H -0.716 -0.621 1.125
H 0.192 -1.553 -2.553
H -0.268 2.614 -0.531
H -1.037 1.158 -1.155
H -1.375 1.688 0.505
H 2.035 0.882 1.647
H 0.464 1.506 2.202
H 1.468 2.461 1.094

Product (Å), 1.27 eV from the start
C 0.442 -0.594 0.515
C 0.209 -1.451 -0.694
O 1.281 -1.513 -1.506
C -1.087 -1.983 -1.072
O -0.426 -2.842 -0.313
O -2.119 -1.924 -1.661
N 0.442 0.812 0.165
C -0.902 1.270 -0.155
C 0.993 1.595 1.257
H 1.423 -0.861 0.911
H -0.316 -0.845 1.271
H 1.032 -1.867 -2.365
H -0.864 2.323 -0.426
H -1.305 0.717 -1.001
H -1.591 1.153 0.695
H 2.012 1.272 1.465
H 0.399 1.501 2.180
H 1.014 2.645 0.972

Bond lengths, start to saddle to product (Å; atoms in order): O6-H12 0.97, 2.56, 3.23; C2-O5 2.41, 2.10, 1.58; O3-H12 2.01, 0.97, 0.96


C[BH2-]O/C(C)=[O+]\CCCl → BOC(C)(C)OCCCl ([1,3] shift of a group)

Start (Å)
C -1.397 -1.064 0.953
C -0.195 -0.335 0.472
O -0.174 0.790 -0.015
O 0.926 -1.022 0.590
C 2.122 -0.371 0.107
C 3.244 -1.340 0.381
Cl 4.766 -0.612 -0.178
H -2.150 -0.347 1.265
H -1.794 -1.643 0.120
H -1.124 -1.742 1.754
H 2.018 -0.165 -0.955
H 2.262 0.569 0.637
H 3.103 -2.272 -0.156
H 3.341 -1.541 1.444
C -2.330 1.163 -1.457
B -1.519 1.781 -0.227
H -2.766 0.179 -1.266
H -3.165 1.827 -1.692
H -1.727 1.088 -2.365
H -2.069 1.725 0.849
H -0.980 2.831 -0.436

Saddle point (Å), 1.35 eV above the start
C -1.443 -0.928 1.462
C -0.484 -0.058 0.707
O -0.197 1.117 1.229
O 0.532 -0.782 0.199
C 1.662 -0.040 -0.274
C 2.683 -1.077 -0.672
Cl 4.124 -0.253 -1.311
H -2.366 -0.385 1.639
H -1.639 -1.854 0.928
H -0.974 -1.155 2.418
H 1.371 0.573 -1.128
H 2.040 0.611 0.509
H 2.302 -1.730 -1.451
H 2.991 -1.669 0.183
C -1.473 0.326 -0.983
B -1.109 1.711 0.203
H -2.037 -0.589 -0.839
H -2.183 1.051 -1.384
H -0.688 0.168 -1.713
H -2.180 2.012 0.643
H -0.540 2.449 -0.542

Product (Å), -0.76 eV from the start
C -1.590 -0.675 1.199
C -0.645 -0.034 0.210
O -0.129 1.200 0.738
O 0.447 -0.905 0.119
C 1.489 -0.509 -0.759
C 2.703 -1.302 -0.340
Cl 4.054 -0.936 -1.442
H -2.462 -0.045 1.355
H -1.912 -1.642 0.817
H -1.072 -0.823 2.143
H 1.237 -0.738 -1.797
H 1.691 0.558 -0.667
H 2.512 -2.369 -0.397
H 3.014 -1.037 0.665
C -1.290 0.224 -1.139
B -0.894 2.251 1.076
H -1.590 -0.724 -1.583
H -2.170 0.850 -1.014
H -0.599 0.731 -1.810
H -2.081 2.225 0.945
H -0.324 3.201 1.507

Bond lengths, start to saddle to product (Å; atoms in order): C15-B16 1.60, 1.86, 3.03; C2-C15 3.24, 2.00, 1.52